Computed reactions, easiest found (gas phase, electronic energies; relative to separate molecules; products apart, ions in contact; closed-shell steps only)

reaction, barrier, reaction energy (eV)
CNC(O)(C=O)/C(N)=C/F>>CN[C@@]1(O)C(=N)[C@H](F)[C@@H]1O,2.29 ± 0.03,0.48 ± 0.03
CNC(O)(C=O)/C(N)=C/F>>C=N.N/C(CF)=C(/O)C=O,2.39 ± 0.03,0.70 ± 0.03
CNC(O)(C=O)/C(N)=C/F>>CN[C@@]1(O)/C(=C/F)N[C@@H]1O,2.47 ± 0.03,0.73 ± 0.03
CNC(O)(C=O)/C(N)=C/F>>C/N=C(C=O)\C(N)=C\F.O,2.74 ± 0.03,0.57 ± 0.03
C#CC=C=C(N)C(C)O>>C=C1C=C1C(=N)C(C)O,2.02 ± 0.03,0.15 ± 0.03
C#CC=C=C(N)C(C)O>>C#CCC#CN.CC=O,2.14 ± 0.03,1.00 ± 0.03
C#CC=C=C(N)C(C)O>>C#C/C=C\C(=N)C(C)O,2.39 ± 0.03,-0.83 ± 0.03
C#CC=C=C(N)C(C)O>>C=C=CC#CN.CC=O,2.60 ± 0.03,0.82 ± 0.03
C#CC=C=C(N)C(C)O>>C#CCC1=C(N)C(C)O1,3.33 ± 0.03,0.16 ± 0.03
C=C=C(C#CN)C(C)C(C)=O>>CC(=O)C(C)C1=C(C)C1=C=N,2.23 ± 0.03,0.56 ± 0.03
C=C=C(C#CN)C(C)C(C)=O>>C=C=C(C=C=N)C(C)C(C)=O,3.15 ± 0.03,-0.52 ± 0.03
C=C=C(C#CN)C(C)C(C)=O>>C=C=C1C(=C=N)O[C@@H](C)[C@H]1C,3.73 ± 0.03,-0.05 ± 0.03
O/C(CC1CCC1)=[O+]\CC1CO1>>CC1=[O+]C1.O=C(O)CC1CCC1,2.51 ± 0.02,0.51 ± 0.02
O/C(CC1CCC1)=[O+]\CC1CO1>>CC(=O)C/[O+]=C(\O)CC1CCC1,3.00 ± 0.09,-1.06 ± 0.02
O/C(CC1CCC1)=[O+]\CC1CO1>>C=C(CC)C/C(O)=[O+]/CC1CO1,3.74 ± 0.09,-0.21 ± 0.02
CS/N=C\[C@@H](C)[C@@H](O)ON>>CS/N=C\C(C)C=O.NO,2.19 ± 0.03,0.72 ± 0.03
CS/N=C\[C@@H](C)[C@@H](O)ON>>C/C=C/NSC.NOC=O,2.20 ± 0.03,0.48 ± 0.03
CS/N=C\[C@@H](C)[C@@H](O)ON>>C.C/C(=C/N=S)C(O)ON,3.41 ± 0.09,1.37 ± 0.09
CC(F)/C=C/N.OCC(O)Br>>C[C@@H](F)[C@@H](CN)OC[C@H](O)Br,2.94 ± 0.03,-0.38 ± 0.03
C=C(OC(Br)OC)C(C)=O>>C=C(OC=O)C(C)=O.CBr,2.42 ± 0.03,-0.34 ± 0.03
C=C(OC(Br)OC)C(C)=O>>COC(Br)CC(=O)C(C)=O,2.82 ± 0.03,-0.75 ± 0.03
C=C(OC(Br)OC)C(C)=O>>C=C(O)C(=C)OC(Br)OC,3.03 ± 0.03,0.48 ± 0.03
C=C(OC(Br)OC)C(C)=O>>C#CC(C)=O.COC(O)Br,3.45 ± 0.03,1.31 ± 0.03
C=C(OC(Br)OC)C(C)=O>>C.C=C(OC(=O)Br)C(C)=O,3.96 ± 0.03,-0.53 ± 0.03
CCN1COCC1(C)O>>CCNCOCC(C)=O,1.70 ± 0.03,0.20 ± 0.03
CCN1COCC1(C)O>>CCN(COC)C(C)=O,3.23 ± 0.03,-0.39 ± 0.03
CCN1COCC1(C)O>>C.CCN1COCC1=O,3.28 ± 0.03,-0.23 ± 0.03
CCN1COCC1(C)O>>CC[NH+]1CO[CH-]C1(C)O,3.38 ± 0.03,2.74 ± 0.03
CCN1COCC1(C)O>>C=C1COCN1CC.O,3.55 ± 0.03,0.68 ± 0.03
CCN1COCC1(C)O>>CCN(C=O)C(C)(C)O,3.73 ± 0.09,-0.92 ± 0.03
CCN1COCC1(C)O>>CC1=NCOC1.CCO,3.92 ± 0.03,0.56 ± 0.03